Calculated reactions, lowest barriers found (gas phase, electronic energies)

C=CC1=C(C)C(N)=CCN1

| product | reaction energy (kcal/mol) | barrier (kcal/mol) |
|---|---|---|
| C=C1C(N)=CCN/C1=C/C | 3.1 ± 0.7 | 39.4 ± 0.8 |
| C=CC1NC=CC(N)=C1C | 1.0 ± 0.7 | 55.0 ± 0.7 |

---

C=C1CCOCC(C)C1=C

| product | reaction energy (kcal/mol) | barrier (kcal/mol) |
|---|---|---|
| CC1COCCC2=C1CC2 | 3.9 ± 0.4 | 40.7 ± 0.4 |
| C=C=C(C)CCOCC=C | 32.3 ± 0.4 | 68.3 ± 0.4 |

---

C=C1C[C@H](O)[C@@H]1CO

| product | reaction energy (kcal/mol) | barrier (kcal/mol) |
|---|---|---|
| C/C(=C\CO)CC=O | -12.3 ± 0.3 | 46.4 ± 0.3 |
| C=C(C)C(C=O)CO | -14.0 ± 0.3 | 47.3 ± 0.3 |
| C=C(CC=O)CCO | -12.2 ± 0.3 | 80.8 ± 0.3 |